Computed reactions, easiest found (gas phase, electronic energies; products apart; closed-shell steps only; from a machine-learned potential, ±2 kJ/mol)

C=CNC(C#N)C=C
1. N#C/C=C/CCC=N; barrier 155 kJ/mol   energy change -52 kJ/mol
2. C=CC(C#N)/N=C/C; barrier 272 kJ/mol   energy change -26 kJ/mol
3. C[C@@H]1CC=N[C@@H]1C#N; barrier 302 kJ/mol   energy change -106 kJ/mol
4. C=CN1[C@@H](C)[C@@H]1C#N; barrier 308 kJ/mol   energy change 31 kJ/mol
5. C=C=N.C=CC=C=N; barrier 310 kJ/mol   energy change 171 kJ/mol


C=CC(O)N/C=C\O
1. C=CC=O.N=CCO; barrier 175 kJ/mol   energy change 38 kJ/mol
2. C=CC=O.N/C=C\O; barrier 181 kJ/mol   energy change 40 kJ/mol
3. N=CC(O)C/C=C/O; barrier 187 kJ/mol   energy change -28 kJ/mol
4. O=C[C@@H]1CC[C@@H](O)N1; barrier 189 kJ/mol   energy change -113 kJ/mol
5. C=C/C=N/C=C\O.O; barrier 242 kJ/mol   energy change 3 kJ/mol
6. C/C=C/O.N=C=CO; barrier 279 kJ/mol   energy change 136 kJ/mol
7. O[C@@H]1C=N[C@@H](O)CC1; barrier 291 kJ/mol   energy change -93 kJ/mol


C#CC/C=C/NCC=C
1. C#CCC/C=N/CC=C; barrier 267 kJ/mol   energy change -15 kJ/mol
2. C#CCCC=N.C=C=C; barrier 283 kJ/mol   energy change 110 kJ/mol
3. C#CNCC=C.C=C=C; barrier 310 kJ/mol   energy change 175 kJ/mol
4. C#CC/C=C/[NH2+]C[C-]=C; barrier 329 kJ/mol   energy change 319 kJ/mol